Computed reactions and their energies (electronic energies, gas phase; relative to the pair in contact; ±0.5 kcal/mol)

**C#C/C=C/C.C=[O+]C**
* C#CC(C=C)C[OH+]C, ΔE = -11 kcal/mol  (addition)
* C#CC(/C=[O+]\C)CC, ΔE = -19 kcal/mol  (addition)